Calculated reactions (electronic energies, gas phase; closed-shell steps only; from a machine-learned potential)

reaction, barrier (kJ/mol)
NN1CCC(O)(CNO)C1 -> N=CC1(O)CCN(N)C1.O | 270 ± 3
NN1CCC(O)(CNO)C1 -> CCN(N)CC(=O)CNO | 361 ± 3
NN1CCC(O)(CNO)C1 -> CNO.NN1CCC(=O)C1 | 382 ± 3
CCC=C=C1CCCB(C)[SiH2]1 -> CCC=C=C1CCB(C)C[SiH2]1 | 190 ± 3
C=C(/C=C/C)C(=C)SNN -> C=C(/C=C/C)C(C)=S.N=N | 140 ± 3
C=C(/C=C/C)C(=C)SNN -> C=C([S-])C(=C)/C=C/C.N=[NH2+] | 198 ± 9
CCC(C)(O)O -> CCC(C)=O.O | 191 ± 1
CCC(C)(O)O -> C=C(O)CC.O | 285 ± 1
CCC(C)(O)O -> C/C=C(/C)O.O | 290 ± 1
CCC(C)(O)O -> C/C=C(\C)O.O | 293 ± 1
CCC(C)(O)O -> C.CCC(=O)O | 333 ± 1
CCC(C)(O)O -> CC.CC(=O)O | 339 ± 1
CC(O)(O)S -> CC(=O)O.S | 137 ± 2
CC(O)(O)S -> CC(O)=S.O | 150 ± 2
CC(O)(O)S -> CC(=O)S.O | 175 ± 1
CC(O)(O)S -> C=C(O)S.O | 298 ± 2
CC(O)(O)S -> C.OC(O)=S | 312 ± 2
CC(O)(O)C(N)=O -> C[C@@]1(O)O[C@@]1(N)O | 167 ± 2
CC(O)(O)C(N)=O -> CC(=O)C(N)(O)O | 174 ± 2
CC(O)(O)C(N)=O -> CC(=O)C(N)=O.O | 186 ± 2
CC(O)(O)C(N)=O -> CC(O)(O)C(=N)O | 209 ± 2
CC(O)(O)C(N)=O -> C=C(O)C(N)=O.O | 271 ± 2
CC(O)(O)C(N)=O -> C.NC(=O)C(=O)O | 344 ± 2
CC(=O)NCC(O)(O)O -> CC(=O)NCC(=O)O.O | 162 ± 3
CC(=O)NCC(O)(O)O -> CC1(O)NCC(O)(O)O1 | 170 ± 3
CC(=O)NCC(O)(O)O -> CC(=N)OCC(O)(O)O | 319 ± 3
CC(=O)NCC(O)(O)O -> CC(=O)NC=C(O)O.O | 322 ± 3
CC(=O)NCC(O)(O)O -> C.O=C=NCC(O)(O)O | 378 ± 3
CC(=O)NCC(O)(O)O -> CC(=O)NC(O)C(O)O | 433 ± 3
N#CCC(O)(O)Cc1ccc(C#N)cc1 -> C=C=N.N#Cc1ccc(CC(=O)O)cc1 | 198 ± 4
N#CCC(O)(O)Cc1ccc(C#N)cc1 -> N#CCC(=O)Cc1ccc(C#N)cc1.O | 199 ± 4
N#CCC(O)(O)Cc1ccc(C#N)cc1 -> CC#N.N#Cc1ccc(CC(=O)O)cc1 | 304 ± 4
N#CCC(O)(O)Cc1ccc(C#N)cc1 -> Cc1ccc(C#N)cc1.N#CCC(=O)O | 347 ± 4